Calculated reactions, lowest barriers found (electronic energies, gas phase; from a machine-learned potential, ±3 kJ/mol)

reactant: C#C[C@@H]1OC2=CNN2[C@@H](C)O1
product: C#C[C@@H]1OC(C=N)=N[C@@H](C)O1
barrier: 102 kJ/mol
reaction energy: -226 kJ/mol

reactant: C#C[C@@H]1OC2=CNN2[C@@H](C)O1
product: C[C@H]1OC=C=C[C@@H]2NN1C2=O
barrier: 107 kJ/mol
reaction energy: -90 kJ/mol

reactant: C#C[C@@H]1OC2=CNN2[C@@H](C)O1
product: C#C[C@@H]1OC2=[N+]([N-]C2)[C@@H](C)O1
barrier: 204 kJ/mol
reaction energy: 87 kJ/mol